Easiest reactions found, calculated (gas phase, electronic energies; products apart; machine-learned potential, ±3 kJ/mol)

# [SiH3]/C=N/PC1=C[SiH2]CC1Cl
  N#C[SiH3].P=C1C[SiH2]CC1Cl   barrier 114 kJ/mol; ΔE -4 kJ/mol
  ClC1C=C[SiH2]C1.[SiH3]C=[N+]=[P-]   barrier 196 kJ/mol; ΔE +95 kJ/mol
  [SiH3]/C=[NH+]/[P-]C1=C[SiH2]CC1Cl   barrier 205 kJ/mol; ΔE +30 kJ/mol  ([1,2] hydrogen shift)
  [SiH3][C@@H]1NPC2=C(Cl)C[SiH2][C@@H]21   barrier 238 kJ/mol; ΔE -63 kJ/mol